Isomers by computed energy, kcal/mol (electronic energies, gas phase; best shapes found; from a machine-learned potential)

| isomer | energy |
|---|---|
| CC(=O)/C=C(/N=C/O)C(C)=O | 0.0 |
| C=C(O)/C=C(\N=C\O)C(C)=O | 2.9 ± 0.8 |
| CC(=O)C(=C=C(C)O)NC=O | 7.1 ± 0.8 |
| CC(=O)C(=C=C(C)O)/N=C/O | 23.2 ± 0.8 |
| CC(=O)/C(C#CO)=N/C(C)O | 41.9 ± 0.8 |

---

| isomer | energy |
|---|---|
| CSS[C@@H](N)CO[C@@H](C)N | 0.0 |
| CS[C@](N)(S)CO[C@@H](C)N | 7.3 ± 0.7 |
| CS[C@]([NH3+])([S-])CO[C@@H](C)N | 20.4 ± 0.7 |

---

| isomer | energy |
|---|---|
| C[C@]1(C=O)N=CC[C@@H]1S | 0.0 |
| C=CC(C)(C=O)NC=S | 11.4 ± 0.7 |
| C[C@]1(C=O)N[C@H]2C[C@@H]1S2 | 14.0 ± 0.7 |
| C[C@]1(C=O)[NH+]=CC[C@@H]1[S-] | 31.0 ± 0.7 |

---

| isomer | energy |
|---|---|
| CC(=O)O/C(C)=[NH+]\S | 0.0 |
| CC(=[OH+])O/C(C)=N\S | 19.2 ± 0.6 |
| CC(=O)[NH+](S)C(C)=O | 20.6 ± 0.6 |

---

| isomer | energy |
|---|---|
| CC1(F)CSC(N=BN)=N1 | 0.0 |
| CC1(F)CSc2n[bH-][nH+]n21 | 12.4 ± 0.7 |
| C=C(F)CSC1=NNBN1 | 14.7 ± 0.7 |
| C=C(F)CSC1=N[NH2+][BH-]=N1 | 55.7 ± 0.7 |
| CC1(F)CSC2=N[BH-]=N[NH+]21 | 56.0 ± 0.7 |

---

| isomer | energy |
|---|---|
| O=C(S)/C(F)=C\C=S | 0.0 |
| O=C(S)C1(F)C=CS1 | 8.1 ± 0.6 |
| OC(=S)C1(F)C=CS1 | 10.5 ± 0.6 |

---

| isomer | energy |
|---|---|
| CN(CN)C(=S)C=S | 0.0 |
| CN(CN)C(S)=C=S | 21.9 ± 0.6 |
| C[NH+](CN)C([S-])=C=S | 33.3 ± 0.6 |

---

| isomer | energy |
|---|---|
| CC(=O)C(C)NC(=O)O | 0.0 |
| C[C@H]1OC(O)=N[C@@]1(C)O | 17.2 ± 0.6 |
| CC(=O)C(C)N=C(O)O | 18.8 ± 0.6 |
| C[C@H]1N(C(=O)O)[C@@]1(C)O | 27.1 ± 0.6 |
| C=CC(C)(O)N=C(O)O | 31.7 ± 0.6 |
| C=C(O)C(C)N=C(O)O | 32.0 ± 0.6 |

---

| isomer | energy |
|---|---|
| Cc1ccc(CN(C)[N+](=O)[O-])cc1 | 0.0 |
| C/N=[N+](\[O-])OCc1ccc(C)cc1 | 12.4 ± 0.9 |
| CO/[N+]([O-])=N/Cc1ccc(C)cc1 | 14.0 ± 0.9 |

---

| isomer | energy |
|---|---|
| CC=C=C=NC(=O)/C=C/C | 0.0 |
| CC=C=C=NC(=O)/C=C\C | 2.2 ± 0.7 |
| CC=C=CN=C=CC(C)=O | 3.0 ± 0.7 |
| CC=C=C=NC1=CC(C)O1 | 28.0 ± 0.7 |
| C/C=C1/[C]N=C2O[C@H](C)[C@H]21 | 50.9 ± 0.7 |
| C/C=C1/C#[N+][C-]=CC(C)O1 | 55.5 ± 0.7 |
| C/C=C1\C#[N+][C-]=CC(C)O1 | 56.4 ± 0.7 |
| CC=C=C=N[C-]1CC(C)=[O+]1 | 62.7 ± 2.1 |